Loss of propene, calculated barrier (gas phase, electronic energies; closed-shell steps only; machine-learned potential)

(barrier; kJ/mol)
CC(C)CC(N)=O>>C=C(N)O.C=CC  288 ± 2
CC(C)C(C)(C)C(=O)Br>>C=CC.CC(C)=C(O)Br  265 ± 3
C=CCCCC(=C)N>>C=CC.C=CC(=C)N  253 ± 2
C=CC(OCCCO)C(C)C>>C=CC.C=CCOCCCO  350 ± 9
CC[C@@H](C)[C@@](N)(S)C(C)C>>C=CC.CCC(C)[C-](N)[SH2+]  400 ± 3
C=C[SiH2]CC(C)F>>C=CC.C=C[SiH2]F  138 ± 2
CCc1cc(C(C)C)on1>>C=CC.CCc1ccon1  481 ± 3
C=CCC(C)(F)S>>C=CC.CC(F)=S  174 ± 2
C/C=C/C(N)(F)OC>>C=CC.COC(=N)F  413 ± 2
CCC/C(=N/N)C(=S)S>>C=CC.NN=C=C(S)S  293 ± 3